Computed reactions and their energies (electronic energies, gas phase; reactants and products apart; closed-shell steps only; machine-learned potential)

CC(=O)CC[CH:1]=[C:2]=O.c1c[cH:4]o[cH:3]1 → CC(=O)CC[C@@H:1]1[C:2](=O)[C@H:4]2C=C[C@@H:3]1O2 ([4+2] cycloaddition): formed C1–C3, C2–C4; ΔE -69 ± 2 kJ/mol

CC(=O)CC[CH:1]=C=O.c1c[cH:3]o[cH:2]1 → CC(=O)CC[C:1](=C=O)[CH:3]1C=C[CH2:2]O1 (addition): broken C1–H4; formed C1–C3, H4–C2; ΔE -16 ± 2 kJ/mol

O=C=CCCC(=O)[CH3:1].c1c[cH:3]o[cH:2]1 → O=C=CCCC(=O)[CH2:1][CH:3]1C=C[CH2:2]O1 (addition): broken C1–H4; formed C1–C3, H4–C2; ΔE -10 ± 2 kJ/mol

CC(=C=O)[CH2:1]C=[CH2:2].c1c[cH:3][cH:4]o1 → CC(=C=O)/[CH:1]=C/[CH2:2][CH:4]1OC=C[CH2:3]1 (addition): broken C1–H5; formed C2–C4, H5–C3; ΔE -55 ± 2 kJ/mol

C=C[CH2:2]C(C)=[C:1]=O.c1c[cH:3][cH:4]o1 → C=C/[CH:2]=C(\C)[C:1](=O)[CH:3]1C=CO[CH2:4]1 (addition): broken C2–H5; formed C1–C3, H5–C4; ΔE -77 ± 2 kJ/mol

N[NH2:3].O=C=CC[CH:1]=[O:2] → N[NH:3][CH:1](CC=C=O)[OH:2] (addition): broken N3–H4; formed C1–N3, O2–H4; ΔE -71 ± 2 kJ/mol

N[NH2:3].O=CC[CH:1]=[C:2]=O → N[NH:3][C:2](=O)[CH2:1]CC=O (addition): broken N3–H4; formed C1–H4, C2–N3; ΔE -193 ± 2 kJ/mol

CC(S)=[C:1]=O.N[NH2:2] → C/C(S)=[C:1](\[O-])[NH2+:2]N (addition): formed C1–N2; ΔE -34 ± 2 kJ/mol

CP(C)CC=[C:1]=O.N[NH2:2] → CP(C)C/C=[C:1](\[O-])[NH2+:2]N (addition): formed C1–N2; ΔE -14 ± 3 kJ/mol

N[NH2:4].O=[C:3]=[CH:1][CH2:2]Br → N[NH2+:4]/[CH:1]=[C:3](\[O-])[CH2:2]Br (two become one): broken C1–C2; formed C1–N4, C2–C3; ΔE -8 ± 2 kJ/mol

C[C:1](=C=[O:2])c1ccc(C(F)(F)F)cc1.N[NH2:3] → C[C:1]([C][OH:2])(c1ccc(C(F)(F)F)cc1)[NH:3]N (addition): broken N3–H4; formed C1–N3, O2–H4; ΔE 123 ± 5 kJ/mol

CC(=C=O)c1ccc(C(F)(F)F)[cH:2][cH:1]1.N[NH2:3] → CC(=C=O)C1=CC=C(C(F)(F)F)[CH2:2][CH:1]1[NH:3]N (addition): broken N3–H4; formed C1–N3, C2–H4; ΔE 42 ± 5 kJ/mol

C(CC1CCC1)=[C:1]=[O:2].N[NH2:3] → N[NH:3]/[C:1](=C\CC1CCC1)[OH:2] (addition): broken N3–H4; formed C1–N3, O2–H4; ΔE -77 ± 3 kJ/mol

O=C=CC[C:1]#[N:2].[N+](=[NH:3])=[N-:4] → O=C=CC[C:1](=[NH:2])[N:4]=[N+]=[N-:3] (addition): broken N3–H5; formed C1–N4, N2–H5; ΔE -43 ± 3 kJ/mol

N#CC[CH:1]=[C:2]=O.[N+](=[NH:3])=[N-:4] → N#CC[CH:1]1[C:2](=O)[NH:3]N=[N:4]1 ([3+2] cycloaddition): formed C1–N4, C2–N3; ΔE -170 ± 3 kJ/mol

O=C=CC[C:1]#[N:2].[N+](=[NH:3])=[N-:4] → O=C=CC[c:1]1[n:2][n:4]n[nH:3]1 ([3+2] cycloaddition): formed C1–N3, N2–N4; ΔE -104 ± 3 kJ/mol

N#CC[CH:1]=[C:2]=O.[N+](=[NH:3])=[N-:4] → N#CC[CH:1]1[C:2](=O)[N:4]=N[NH:3]1 ([3+2] cycloaddition): formed C1–N3, C2–N4; ΔE -136 ± 3 kJ/mol

N#CCC=[C:1]=[O:2].[N+](=[NH:3])=[N-:4] → N#CC/C=[C:1](/[OH:2])[N:4]=[N+]=[N-:3] (addition): broken N3–H5; formed C1–N4, O2–H5; ΔE -71 ± 3 kJ/mol

N#CC[CH:1]=[C:2]=O.[N+](=[NH:3])=[N-:4] → N#CC[CH:1]([CH:2]=O)[N:4]=[N+]=[N-:3] (addition): broken N3–H5; formed C1–N4, C2–H5; ΔE -71 ± 3 kJ/mol

CC=[C:1]=[O:2].[N+](=[NH:3])=[N-:4] → C/C=[C:1]1/[O:2][N:4]=N[NH:3]1 ([3+2] cycloaddition): formed C1–N3, O2–N4; ΔE 6 ± 2 kJ/mol

C[CH:1]=[C:2]=O.[N+](=[NH:3])=[N-:4] → C[CH:1]1[C:2](=O)[NH:3]N=[N:4]1 ([3+2] cycloaddition): formed C1–N4, C2–N3; ΔE -174 ± 2 kJ/mol

C[CH:1]=[C:2]=O.[N+](=[NH:3])=[N-:4] → C[CH2:1][C:2](=O)[N:4]=[N+]=[N-:3] (addition): broken N3–H5; formed C1–H5, C2–N4; ΔE -151 ± 2 kJ/mol

C[CH:1]=[C:2]=O.[N+](=[NH:3])=[N-:4] → C[CH:1]1[C:2](=O)[N:4]=N[NH:3]1 ([3+2] cycloaddition): formed C1–N3, C2–N4; ΔE -137 ± 2 kJ/mol

C[CH:1]=[C:2]=O.N=[N+]=[N-:3] → C/[CH:1]=[N:3]\N=N.[O+]#[C-:2] (substitution at carbon): broken C1–C2; formed C1–N3; ΔE -25 ± 2 kJ/mol

O=C=CC[c:1]1scc[cH:2]1.[BrH:3] → O=C=CC[C:1]1([Br:3])SC=C[CH2:2]1 (addition): broken Br3–H4; formed C1–Br3, C2–H4; ΔE -2 ± 3 kJ/mol

O=C=CC[c:1]1scc[cH:2]1.[BrH:3] → O=C=CC[C@H:1]1SC=C[C@@H:2]1[Br:3] (addition): broken Br3–H4; formed C1–H4, C2–Br3; ΔE -7 ± 3 kJ/mol

O=C=CCc1c[cH:1][cH:2]s1.[BrH:3] → O=C=CCC1=C[CH2:1][CH:2]([Br:3])S1 (addition): broken Br3–H4; formed C1–H4, C2–Br3; ΔE -3 ± 3 kJ/mol

C(Cc1cccs1)=[C:1]=[O:2].[BrH:3] → C(/Cc1cccs1)=[C:1](/[OH:2])[Br:3] (addition): broken Br3–H4; formed C1–Br3, O2–H4; ΔE -48 ± 3 kJ/mol

C[C:1](Br)=[C:2]=O.[BrH:3] → C[CH:1](Br)[C:2](=O)[Br:3] (addition): broken Br3–H4; formed C1–H4, C2–Br3; ΔE -139 ± 2 kJ/mol

C[C:1](Br)=[C:2]=O.[BrH:3] → C[CH:1](Br)[Br:3].[O+]#[C-:2] (exchange): broken C1–C2, Br3–H4; formed C1–Br3, C1–H4; ΔE -97 ± 2 kJ/mol

CC(Br)=[C:1]=[O:2].[BrH:3] → C/C(Br)=[C:1](/[OH:2])[Br:3] (addition): broken Br3–H4; formed C1–Br3, O2–H4; ΔE -72 ± 2 kJ/mol